Isomers by computed energy, kJ/mol (electronic energies, gas phase; best shapes found; from a machine-learned potential, ±2 kJ/mol)

CC(C)C(=S)N=C=O  0
CCCC(=S)N=C=O  5
C[C@@H]1C[C@@]1(S)N=C=O  73